Lowest calculated barriers found (gas phase, electronic energies; relative to the pair in contact; products in contact; closed-shell steps only; from a machine-learned potential)

# CC(=O)OC#N.[Br-]
→ CC(=O)Br.N#C[O-]: activation energy 8.3 ± 0.6 kcal/mol, ΔE = 1.2 ± 0.6 kcal/mol
→ CC(=O)[O-].N#CBr: activation energy 32.4 ± 0.6 kcal/mol, ΔE = 10.7 ± 0.5 kcal/mol
→ CC([O-])(C#N)OBr: activation energy 69.5 ± 0.5 kcal/mol, ΔE = 55.4 ± 0.6 kcal/mol

* * *

# C#N.O=N[O-]
→ O=C/N=N/[O-]: activation energy 51.5 ± 0.5 kcal/mol, ΔE = -11.3 ± 0.4 kcal/mol

* * *

# COc1ccc(C#N)cc1.O=N[O-]
→ COC1=C[C@@H](N=O)C(C#N)=C[C@H]1[O-]: activation energy 61.8 ± 0.9 kcal/mol, ΔE = 45.4 ± 0.9 kcal/mol
→ COc1ccc(ON=O)cc1.[C-]#N: activation energy 68.0 ± 0.9 kcal/mol, ΔE = 37.9 ± 0.9 kcal/mol

* * *

# C#CC#N.[F-]
→ [CH-]=C(F)C#N: activation energy 0.6 ± 0.4 kcal/mol, ΔE = -8.9 ± 0.3 kcal/mol
→ [C-]#CC(=N)F: activation energy 78.3 ± 2.0 kcal/mol, ΔE = -1.3 ± 0.3 kcal/mol

* * *

# CC(=O)NC#N.[Cl-]
→ CC(=N)[O-].N#CCl: activation energy 74.1 ± 0.5 kcal/mol, ΔE = 58.2 ± 0.5 kcal/mol
→ CC(=O)NCl.[C-]#N: activation energy 85.8 ± 0.5 kcal/mol, ΔE = 56.5 ± 0.5 kcal/mol

* * *

# C=C(C)C#N.[Br-]
→ C=C(C)Br.[C-]#N: activation energy 81.2 ± 0.4 kcal/mol, ΔE = 44.5 ± 0.5 kcal/mol
→ Br.C#CC.[C-]#N: activation energy 82.1 ± 0.4 kcal/mol, ΔE = 74.8 ± 0.4 kcal/mol
→ Br.C=C=C.[C-]#N: activation energy 84.8 ± 0.4 kcal/mol, ΔE = 76.5 ± 0.4 kcal/mol
→ C=[C-]C#N.CBr: activation energy 102.0 ± 0.4 kcal/mol, ΔE = 66.9 ± 0.4 kcal/mol

* * *

# N#CC(F)(F)F.O=P([O-])(O)O
→ N=C(OP(=O)([O-])O)C(F)(F)F: activation energy 2.8 ± 0.8 kcal/mol, ΔE = -18.0 ± 0.8 kcal/mol
→ N=C(F)C(F)(F)OP(=O)([O-])O: activation energy 39.8 ± 0.8 kcal/mol, ΔE = -15.1 ± 0.8 kcal/mol
→ F.N#CC(F)(F)OP(=O)([O-])O: activation energy 63.0 ± 0.8 kcal/mol, ΔE = -21.3 ± 0.8 kcal/mol

* * *

# CS(=O)(=O)C#N.[C-]#N
→ C#N.C=S(=O)([O-])C#N: activation energy 6.6 ± 0.6 kcal/mol, ΔE = -1.9 ± 0.6 kcal/mol
→ CC#N.N#CS(=O)[O-]: activation energy 18.5 ± 0.6 kcal/mol, ΔE = -39.0 ± 0.6 kcal/mol
→ CS(=O)([O-])=C=NC#N: activation energy 24.7 ± 0.6 kcal/mol, ΔE = 5.4 ± 0.6 kcal/mol
→ CS(=O)C#N.N#C[O-]: activation energy 60.7 ± 0.6 kcal/mol, ΔE = -22.9 ± 0.6 kcal/mol